Loss of nitrogen, calculated barrier and reaction energy (gas phase, no zero-point energy; products apart; closed-shell steps only; ±0.6 kcal/mol)

barrier, reaction energy in kcal/mol
C[BH-](C)C([SiH3])[N+]#N>>CBC(C)[SiH3].N#N  10.5  -55.0
N=N[C@H]1OCC[C@@H](O)O1>>N#N.[CH]OCCC(O)O  45.1  12.2
CCC(C)(C=N)N=N>>CC/C(C)=C/N.N#N  13.5  -51.8
C[BH-](C)C([SiH3])[N+]#N>>CB(C)C[SiH3].N#N  7.8  -69.7
CCC(C)(C=N)N=N>>CCC(C)C=N.N#N  66.6  -52.4
CC/N=C1/N=NC(=O)C(N)O1>>CC/N=C1\OC(N)C1=O.N#N  53.8  -43.7